Calculated reactions, lowest barriers found (electronic energies, gas phase; reactants and products apart; closed-shell steps only; from a machine-learned potential)

reaction, barrier, reaction energy (kJ/mol)
O/C=C/C(F)F >> OC(F)/C=C/F  242 ± 2  18 ± 2
O/C=C/C(F)F >> O=CCC(F)F  255 ± 2  -29 ± 2
O/C=C/C(F)F >> OC(F)/C=C\F  262 ± 2  18 ± 2
O/C=C/C(F)F >> F.O=C/C=C/F  274 ± 2  46 ± 2
O/C=C/C(F)F >> F.O=C/C=C\F  277 ± 2  50 ± 2
O/C=C/C(F)F >> F.OC=C=CF  342 ± 2  155 ± 2
O/C=C/C(F)F >> C#CC(F)F.O  347 ± 2  146 ± 2
O/C=C/C(F)F >> O=C=CC(F)F.[H][H]  388 ± 2  120 ± 2
CC1N=C=CC1=O >> CC1O/C1=C/C#N  17 ± 2  -123 ± 2
F.O/C=C/[SiH3] >> OC(F)C[SiH3]  157 ± 1  -67 ± 1
CC1=C(O)N(C)OC1 >> C/N=C(\O)C(C)C=O  169 ± 9  -192 ± 2
CC1=C(O)N(C)OC1 >> C/N=C(/O)C(C)C=O  177 ± 9  -186 ± 2
CC1=C(O)N(C)OC1 >> CC1=C([O-])[NH+](C)OC1  181 ± 2  41 ± 2
C[C@@H]1O[C@@H](F)OC1=S >> CC1SC1=O.O=CF  180 ± 2  84 ± 2
C[C@@H]1O[C@@H](F)OC1=S >> CC(OC=O)C(F)=S  235 ± 2  21 ± 2
C[C@@H]1O[C@@H](F)OC1=S >> CC1OC1=S.O=CF  296 ± 2  155 ± 2
C[C@@H]1O[C@@H](F)OC1=S >> CC(C=S)OC(=O)F  333 ± 3  4 ± 2
N/C(C=O)=C1\CCO1 >> [NH3+]/C(=C\[O-])C1=CCO1  221 ± 2  130 ± 2
N/C(C=O)=C1\CCO1 >> NC1(C=O)CCC1=O  227 ± 2  -56 ± 2
N/C(C=O)=C1\CCO1 >> N/C(=C/O)[C-]1CC=[O+]1  352 ± 2  242 ± 9
CCCCC(O)Cl >> CCCCC=O.Cl  138 ± 2  48 ± 2
CCCCC(O)Cl >> CCC/C=C/O.Cl  187 ± 2  83 ± 2
CCCCC(O)Cl >> CCCC(O)CCl  309 ± 2  5 ± 2
CCCCC(O)Cl >> CCC/C=C/Cl.O  328 ± 2  71 ± 2
CCCCC(O)Cl >> CCCC.O=CCl  381 ± 2  53 ± 2
CPC(=C=CCS)OCO >> C=O.CPC(=O)/C=C\CS  128 ± 3  -26 ± 3
CPC(=C=CCS)OCO >> CPC#CCCS.O=CO  188 ± 3  -58 ± 3
CPC(=C=CCS)OCO >> C=P.OCOC#CCCS  210 ± 3  156 ± 3
CPC(=C=CCS)OCO >> C=O.CPC(O)=C=CCS  212 ± 3  71 ± 3
CPC(=C=CCS)OCO >> CPC(OCO)C1=CCS1  307 ± 3  -49 ± 3